Lowest calculated barriers found (gas phase, electronic energies; reactants and products apart; closed-shell steps only; from a machine-learned potential)

Reactions of CP/C(O)=N/O

| product | barrier (kcal/mol) | reaction energy (kcal/mol) |
|---|---|---|
| CPN=C=O.O | 28.2 ± 0.4 | -44.1 ± 0.4 |
| C/P=C(\O)NO | 46.6 ± 0.5 | 15.0 ± 0.4 |
| CPN(O)[C]O | 52.2 ± 0.4 | 29.2 ± 0.4 |
| CP=C=NO.O | 70.2 ± 0.4 | 33.7 ± 0.4 |

Reactions of C=CN(C)C=S.F[C@@H]1S[C@H]1Cl

| product | barrier (kcal/mol) | reaction energy (kcal/mol) |
|---|---|---|
| CN(C=S)[C@@H](Cl)C[C@@H](F)C=S | 51.4 ± 2.1 | -23.2 ± 0.8 |
| CN1[C@@H]2SC[C@H]1[C@@H](F)[C@H](Cl)S2 | 64.4 ± 2.2 | -40.1 ± 0.8 |

Reactions of CCC(=N)C(C)(Cl)CCl

| product | barrier (kcal/mol) | reaction energy (kcal/mol) |
|---|---|---|
| C=C(CCl)C(=N)CC.Cl | 52.8 ± 0.6 | 17.4 ± 0.6 |
| CCC(=N)/C(C)=C/Cl.Cl | 53.9 ± 0.6 | 16.5 ± 0.6 |
| CC.CC(Cl)(C#N)CCl | 102.9 ± 0.7 | 11.9 ± 0.6 |

Reactions of FC=C=CBr.F[C@@H]1C[C@H]2O[C@@H]12

| product | barrier (kcal/mol) | reaction energy (kcal/mol) |
|---|---|---|
| F[C@@H]1C[C@H]2O[C@H]2[C@@H](F)/C1=C/Br | 62.9 ± 0.8 | -73.3 ± 0.8 |
| F/C=C1/[C@H](Br)C[C@@H](F)[C@@H]2O[C@H]12 | 69.1 ± 2.2 | -74.0 ± 0.8 |
| F/C=C1\C[C@@H](F)[C@@H]2O[C@@H]2[C@@H]1Br | 69.9 ± 2.1 | -72.8 ± 0.8 |
| F/C=C1\C[C@@H](F)[C@@H]2O[C@@H]2[C@H]1Br | 71.2 ± 1.0 | -75.2 ± 0.8 |

Reactions of CB(C)C(Br)/C=N\C=O

| product | barrier (kcal/mol) | reaction energy (kcal/mol) |
|---|---|---|
| Br.CB(C)/C=C/N=C=O | 48.7 ± 0.7 | 0.2 ± 0.7 |
| CB1COC=NCC1Br | 80.2 ± 0.6 | 8.5 ± 0.6 |

Reactions of C[N+]12C=C1[CH-]2

| product | barrier (kcal/mol) | reaction energy (kcal/mol) |
|---|---|---|
| C#C/C=N/C | 13.9 ± 0.4 | -89.7 ± 0.4 |
| C#C.[C-]#[N+]C | 51.7 ± 0.5 | -67.4 ± 0.4 |